[1,5] shift of a group, calculated barrier and reaction energy (electronic energies, gas phase; closed-shell steps only; from a machine-learned potential)

barrier, reaction energy in kcal/mol
- C#C/C(CC)=C(\NS)S[SiH3] → CCC(=C=CS)C(=N)S[SiH3]: 41.1 ± 2.1, -17.2 ± 0.7
- O=c1cco[nH]1 → O=C/C=C1\NO1: 48.5 ± 0.5, 43.4 ± 0.4
- C/C(C=S)=C1\CC(C)N1S → C/C(=C\SS)C1=NC(C)C1: 53.9 ± 0.7, -11.3 ± 0.7
- CC1(F)OC(F)=NC1=O → CC1(F)O/C1=N/C(=O)F: 37.0 ± 0.6, 27.3 ± 0.6
- CCC(=S)/C=C(/N)NC → CC/C(=C/C(=N)N)SC: 67.5 ± 0.6, 8.0 ± 0.6
- CC1C=N/C1=C\N → CC(N)C1=NC=C1: 86.9 ± 0.7, 34.1 ± 0.5